Calculated start, saddle point and product (gas phase, electronic energies; ±1.8 kJ/mol)

C#CSC.C[O-] → [CH-]=C(OC)SC (addition)

13
reactant, positions in Å
C -2.03 0.04 0.83
C -1.87 0.11 2.03
S -2.28 -0.05 -0.83
C -0.77 0.71 -1.48
H -1.69 0.13 3.08
H -0.72 1.74 -1.13
H -0.93 0.70 -2.56
H 0.17 0.13 -1.25
C 2.03 -0.67 0.20
O 1.73 -0.59 -1.12
H 2.17 -1.71 0.57
H 2.96 -0.14 0.50
H 1.24 -0.25 0.88

13
transition state, 28 kJ/mol above the reactant
C -1.23 0.02 0.39
C -1.55 0.08 1.59
S -1.84 0.08 -1.21
C -0.50 0.88 -2.11
H -1.25 -0.12 2.60
H -0.49 1.94 -1.91
H -0.70 0.71 -3.17
H 0.43 0.41 -1.79
C 1.43 -0.77 1.07
O 0.80 -0.57 -0.11
H 1.70 -1.83 1.27
H 2.39 -0.20 1.18
H 0.82 -0.46 1.95

13
product, -32 kJ/mol relative to the reactant
C -0.85 -0.37 0.26
C -1.62 -0.33 1.36
S -1.53 -0.29 -1.38
C -0.46 0.95 -2.14
H -1.02 -0.51 2.27
H -0.49 1.88 -1.57
H -0.83 1.14 -3.15
H 0.57 0.60 -2.19
C 1.27 -0.58 1.31
O 0.57 -0.57 0.10
H 1.00 -1.44 1.93
H 2.33 -0.64 1.05
H 1.08 0.32 1.89

Bond lengths, start to saddle to product (Å; atoms in order): C1–O10 4.28, 2.17, 1.44


CC(=O)/C=C(/C)C(C)O → C/C(O)=C/C(C)=C(\C)O ([1,5] hydrogen shift)

21
reactant, positions in Å
C 1.19 -2.93 -0.95
C 0.35 -1.85 -0.31
O -0.69 -2.12 0.25
C 0.88 -0.48 -0.44
C 0.20 0.66 -0.22
C 0.87 1.99 -0.42
C -1.23 0.69 0.23
C -1.31 0.64 1.75
O -1.80 1.91 -0.27
H 2.19 -2.94 -0.50
H 0.72 -3.90 -0.80
H 1.31 -2.73 -2.01
H 1.91 -0.41 -0.77
H 0.40 2.53 -1.23
H 0.75 2.61 0.47
H 1.93 1.86 -0.62
H -1.76 -0.16 -0.18
H -0.75 1.47 2.19
H -0.90 -0.30 2.11
H -2.35 0.71 2.08
H -2.71 1.93 0.02

21
transition state, 135 kJ/mol above the reactant
C 0.92 -2.80 -0.95
C 0.29 -1.58 -0.36
O -0.99 -1.60 -0.20
C 1.03 -0.42 -0.15
C 0.35 0.81 -0.06
C 0.93 2.04 -0.69
C -0.98 0.83 0.42
C -1.28 0.33 1.82
O -1.65 2.03 0.10
H 2.01 -2.73 -0.93
H 0.60 -3.69 -0.41
H 0.59 -2.91 -1.98
H 2.07 -0.42 -0.43
H 0.39 2.27 -1.61
H 0.81 2.90 -0.04
H 1.98 1.89 -0.93
H -1.27 -0.37 -0.16
H -1.13 1.15 2.53
H -0.62 -0.49 2.08
H -2.31 -0.02 1.90
H -2.54 1.96 0.44

21
product, 16 kJ/mol relative to the reactant
C 0.89 -2.85 -0.73
C 0.25 -1.52 -0.55
O -1.11 -1.59 -0.68
C 0.90 -0.37 -0.29
C 0.25 0.94 -0.16
C 0.70 2.01 -1.12
C -0.69 1.19 0.76
C -1.15 0.26 1.83
O -1.30 2.43 0.77
H 1.97 -2.77 -0.62
H 0.51 -3.55 0.01
H 0.65 -3.25 -1.71
H 1.98 -0.41 -0.27
H 0.40 1.77 -2.14
H 0.31 2.98 -0.86
H 1.79 2.06 -1.12
H -1.45 -0.69 -0.63
H -1.08 0.75 2.81
H -0.55 -0.64 1.85
H -2.20 -0.03 1.69
H -1.85 2.49 1.56

Bond lengths, start to saddle to product (Å; atoms in order): C7–H17 1.09, 1.37, 2.46; O3–H17 2.27, 1.27, 0.97


C[C@H]1CN=NC(=O)[C@]1(C)N → C=C1C(=O)N=NCC1C.N (loss of ammonia)

21
reactant, positions in Å
C 1.53 -0.18 1.25
C 0.86 0.11 -0.08
C 1.05 -1.06 -1.04
N 0.14 -1.18 -2.20
N -0.81 -0.39 -2.37
C -1.02 0.70 -1.42
O -1.47 1.73 -1.84
C -0.64 0.45 0.03
C -1.47 -0.69 0.61
N -0.81 1.63 0.86
H 1.12 -1.08 1.71
H 2.60 -0.34 1.11
H 1.39 0.65 1.94
H 1.33 1.00 -0.52
H 0.92 -2.01 -0.52
H 2.05 -1.08 -1.46
H -2.53 -0.40 0.63
H -1.39 -1.61 0.03
H -1.17 -0.88 1.64
H -0.41 2.43 0.39
H -1.80 1.83 0.95

21
transition state, 285 kJ/mol above the reactant
C 1.62 -0.28 1.08
C 0.86 0.07 -0.19
C 0.95 -1.05 -1.20
N 0.12 -0.95 -2.41
N -0.89 -0.22 -2.45
C -1.25 0.61 -1.30
O -2.10 1.46 -1.47
C -0.63 0.32 0.02
C -1.40 -0.75 0.78
N -0.89 1.50 0.95
H 1.20 -1.16 1.56
H 2.67 -0.47 0.84
H 1.60 0.54 1.80
H 1.30 0.97 -0.64
H 0.64 -2.00 -0.75
H 1.97 -1.18 -1.56
H -2.40 -0.90 0.37
H -0.89 -1.70 0.89
H -1.30 0.67 1.66
H -0.09 2.09 1.18
H -1.64 2.06 0.55

21
product, 52 kJ/mol relative to the reactant
C 1.37 -1.55 1.11
C 0.74 -0.54 0.16
C 1.08 -0.84 -1.29
N 0.57 0.21 -2.21
N -0.55 0.71 -2.01
C -1.39 0.23 -0.91
O -2.57 0.44 -1.01
C -0.75 -0.47 0.23
C -1.54 -1.02 1.16
N -0.49 2.88 0.06
H 0.96 -2.55 0.94
H 2.45 -1.59 0.96
H 1.19 -1.28 2.15
H 1.13 0.46 0.39
H 0.66 -1.80 -1.60
H 2.16 -0.87 -1.45
H -2.61 -0.92 1.09
H -1.12 -1.57 2.00
H -0.63 3.43 0.90
H 0.18 3.38 -0.51
H -1.37 2.91 -0.45

Bond lengths, start to saddle to product (Å; atoms in order): C8–N10 1.45, 1.52, 3.37; C9–H19 1.09, 1.67, 4.55; N10–H19 2.65, 1.17, 1.01